Calculated reactions, lowest barriers found (gas phase, electronic energies; products apart; closed-shell steps only; machine-learned potential)

Reactions of CO[C@H]1C[C@H]1N(C)C
- C=CC(OC)N(C)C: activation energy 208 ± 3 kJ/mol; energy change -48 ± 2 kJ/mol
- C=C(CN(C)C)OC: activation energy 261 ± 2 kJ/mol; energy change -58 ± 2 kJ/mol
- CO/C(C)=C\N(C)C: activation energy 276 ± 2 kJ/mol; energy change -50 ± 2 kJ/mol
- CO/C=C(/C)N(C)C: activation energy 291 ± 2 kJ/mol; energy change -43 ± 2 kJ/mol
- C=C(COC)N(C)C: activation energy 292 ± 2 kJ/mol; energy change -50 ± 2 kJ/mol


Reactions of O=C[C@H]1C[C@@H]1C=O
- O=CC1CC=CO1: activation energy 217 ± 8 kJ/mol; energy change -7 ± 1 kJ/mol  ([1,3] shift of a group)
- O=CC1C=COC1: activation energy 242 ± 1 kJ/mol; energy change -5 ± 1 kJ/mol  ([1,3] shift of a group)
- O=C=CCCC=O: activation energy 252 ± 8 kJ/mol; energy change -8 ± 1 kJ/mol
- C=C(C=O)/C=C\O: activation energy 260 ± 1 kJ/mol; energy change -20 ± 1 kJ/mol
- O=C[C@@]12C[C@@H]1[C@@H]2O: activation energy 264 ± 1 kJ/mol; energy change 114 ± 1 kJ/mol
- O=CC1C/C1=C/O: activation energy 278 ± 1 kJ/mol; energy change 85 ± 1 kJ/mol
- O=CC1C/C1=C\O: activation energy 322 ± 1 kJ/mol; energy change 86 ± 1 kJ/mol  ([1,3] hydrogen shift)
- O=C=CC/C=C/O: activation energy 346 ± 1 kJ/mol; energy change 29 ± 1 kJ/mol


Reactions of C=CC[C@H]1C[C@@H]1COC
- C=CC.COCC1=CC1: activation energy 298 ± 2 kJ/mol; energy change 208 ± 2 kJ/mol  (loss of propene)
- C=CC/C=C(/C)COC: activation energy 311 ± 9 kJ/mol; energy change -24 ± 2 kJ/mol
- C=CCCC/C=C/OC: activation energy 325 ± 8 kJ/mol; energy change -34 ± 2 kJ/mol
- C=CCC1CC1=C.CO: activation energy 331 ± 2 kJ/mol; energy change 115 ± 2 kJ/mol  (loss of methanol)
- C=CCC(C)/C=C/OC: activation energy 333 ± 8 kJ/mol; energy change -36 ± 2 kJ/mol
- COC[C@@H]1[C@H]2CCC[C@H]21: activation energy 438 ± 2 kJ/mol; energy change -72 ± 2 kJ/mol


Reactions of C[C@H]1C[C@@H]1N(C)C
- C=CCCN(C)C: activation energy 272 ± 2 kJ/mol; energy change -10 ± 2 kJ/mol
- C/C=C/CN(C)C: activation energy 292 ± 2 kJ/mol; energy change -22 ± 2 kJ/mol
- C=C(CC)N(C)C: activation energy 307 ± 2 kJ/mol; energy change -39 ± 2 kJ/mol
- C=C(C)CN(C)C: activation energy 313 ± 3 kJ/mol; energy change -27 ± 2 kJ/mol
- [CH2-][NH+](C)C1CC1C: activation energy 336 ± 2 kJ/mol; energy change 258 ± 2 kJ/mol  ([1,2] hydrogen shift)
- C=CC(C)N(C)C: activation energy 342 ± 9 kJ/mol; energy change -14 ± 2 kJ/mol


Reactions of CC#C[C@H]1C[C@H]1[C@@H]1CO1
- CC1=C=CC/C=C/CO1: activation energy 196 ± 2 kJ/mol; energy change -17 ± 2 kJ/mol
- CC=C=CC/C=C1\CO1: activation energy 215 ± 2 kJ/mol; energy change 19 ± 2 kJ/mol
- CC#C[C@H]1C[C@H]1CC=O: activation energy 246 ± 8 kJ/mol; energy change -94 ± 2 kJ/mol
- CC1=C=CC/C=C\OC1: activation energy 264 ± 2 kJ/mol; energy change -76 ± 2 kJ/mol


Reactions of CN(C)[C@H]1C[C@@H]1C(C)(C)C
- C[NH+](C)[C@H]1[CH-][C@@H]1C(C)(C)C: activation energy 292 ± 3 kJ/mol; energy change 276 ± 3 kJ/mol  ([1,3] hydrogen shift)
- C=C(CN(C)C)C(C)(C)C: activation energy 326 ± 3 kJ/mol; energy change -16 ± 3 kJ/mol
- C=C(CC(C)(C)C)N(C)C: activation energy 327 ± 3 kJ/mol; energy change -36 ± 3 kJ/mol